Lowest calculated barriers found (gas phase, no zero-point energy; reactants and products apart; closed-shell steps only; from a machine-learned potential)

# C=C(N)PF.CC(C)C(N)S

| product | barrier (kcal/mol) | reaction energy (kcal/mol) | kind |
|---|---|---|---|
| CC(C)[C@@H](N)S[C@](C)(N)PF | 25.4 ± 0.8 | -20.3 ± 0.8 | addition |
| C=C(N)P(F)NC(S)C(C)C.[H][H] | 60.4 ± 0.8 | -6.1 ± 0.8 |  |
| CC(C)[C@@H](S)NC[C@@H](N)PF | 86.6 ± 0.8 | -11.7 ± 0.8 | addition |

# CCCC(CC)CF

| product | barrier (kcal/mol) | reaction energy (kcal/mol) | kind |
|---|---|---|---|
| C=C(CC)CCC.F | 63.5 ± 0.6 | 10.3 ± 0.6 | loss of hydrogen fluoride |
| C/C=C/CCC.CF | 91.5 ± 0.6 | 24.2 ± 0.6 | loss of fluoromethane |
| CC/C=C/CC.CF | 92.6 ± 2.1 | 24.5 ± 0.6 | loss of fluoromethane |

# CC(N)=C=CC#CCC=N

| product | barrier (kcal/mol) | reaction energy (kcal/mol) | kind |
|---|---|---|---|
| CC(=N)/C=C/C#CCC=N | 49.2 ± 0.7 | -20.7 ± 0.7 | [1,3] hydrogen shift |
| C=C(N)/C=C\C#CCC=N | 58.2 ± 0.7 | -16.9 ± 0.7 | [1,3] hydrogen shift |

# C=C(C)C(COC(F)(F)F)(OC)OC

| product | barrier (kcal/mol) | reaction energy (kcal/mol) | kind |
|---|---|---|---|
| C=C(C)/C(=C\OC(F)(F)F)OC.CO | 69.8 ± 1.0 | 21.4 ± 1.0 | loss of methanol |
| C.C=C(C)C(=O)COC(F)(F)F.C=O | 87.4 ± 1.0 | 11.3 ± 1.0 |  |

# CC(=O)C1(C(N)N)CC1

| product | barrier (kcal/mol) | reaction energy (kcal/mol) | kind |
|---|---|---|---|
| CC(O)=C1CC1.N=CN | 47.6 ± 0.6 | 34.2 ± 0.6 |  |
| CC(=O)C1(C=N)CC1.N | 56.8 ± 0.6 | 13.0 ± 0.6 | loss of ammonia |
| CC(=O)/C(=C\N)CCN | 63.1 ± 0.7 | -12.3 ± 0.6 |  |
| C=C(O)C1(C(N)N)CC1 | 68.5 ± 0.6 | 12.8 ± 0.6 | [1,3] hydrogen shift |

# COC(C)(OC)C(=O)O

| product | barrier (kcal/mol) | reaction energy (kcal/mol) | kind |
|---|---|---|---|
| C=O.COC(C)=C(O)O | 69.0 ± 0.4 | 38.2 ± 0.4 | loss of formaldehyde |
| COC(C)(O)OC.[C-]#[O+] | 74.4 ± 0.4 | 9.5 ± 0.4 | loss of carbon monoxide |
| CC(=O)C(=O)O.COC | 75.1 ± 0.4 | 7.8 ± 0.4 |  |
| COC(C)OC.O=C=O | 82.4 ± 0.4 | -9.1 ± 0.4 | loss of carbon dioxide |
| C=O.COC(C)(O)C=O | 84.4 ± 0.4 | 30.0 ± 0.4 | loss of formaldehyde |